Loss of ammonia: 10 computed examples (gas phase, no zero-point energy; products apart; closed-shell steps only; machine-learned potential)

barrier, reaction energy in kJ/mol
CC(=O)[SiH](C)CCN>>C=C[SiH](C)C(C)=O.N  270 ± 2  73 ± 2
C=C(C(N)NO)C(C)(C)Cl>>C=C(/C=N/O)C(C)(C)Cl.N  233 ± 3  6 ± 3
N=C/C=C/C(N)(O)CCO>>N.N=C/C=C/C(=O)CCO  165 ± 3  36 ± 3
CC(N)(CSN)C(N)=S>>C=C(CSN)C(N)=S.N  306 ± 3  74 ± 3
C=C1CNC(N)C1=O>>C=C1CN=CC1=O.N  231 ± 2  38 ± 2
NC1(N)CCSC1>>N.NC1=CCSC1  320 ± 2  62 ± 2
C#CC(N)(O)CC(C)=N>>C#CC(=O)CC(C)=N.N  151 ± 3  42 ± 3
CCN(C#N)C(CN)CO>>C=C(CO)N(C#N)CC.N  274 ± 3  47 ± 3
CC1=C(C)N(N)CC1N>>CC1=NCC(N)=C1C.N  216 ± 9  -93 ± 3
CC[C@H]1OC=C(O)[C@]1(C)N>>CCc1occ(O)c1C.N  292 ± 3  -3 ± 3